Reactions found by calculation (electronic energies, gas phase; products apart; machine-learned potential, ±3 kJ/mol)

reactant: CNC(C)(O)C(=[O:1])[O:2][CH2:3][OH:4]
product: CNC(C)(O)C([OH:1])=[O:2].[CH2:3]=[O:4]
bonds: broken O2–C3, O4–H5; formed O1–H5
barrier: 114 kJ/mol
reaction energy: +81 kJ/mol

reactant: C[NH:1][C:2](C)(C(=O)OCO)[OH:3]
product: C[C:2](C(=O)OCO)=[O:3].C[NH2:1]
bonds: broken N1–C2, O3–H4; formed N1–H4
barrier: 188 kJ/mol
reaction energy: +71 kJ/mol

reactant: CNC(C)([OH:1])[C:2](OCO)=[O:3]
product: CN[C@]1(C)[O:1][C@:2]1(OCO)[OH:3]
bonds: broken O1–H4; formed O1–C2, O3–H4
barrier: 235 kJ/mol
reaction energy: +137 kJ/mol

reactant: CN[C:1](C)([OH:2])[C:3](=O)[O:4]CO
product: CN[C:1](C)=[O:2].OC[OH:4].[O+]#[C-:3]
bonds: broken C1–C3, O2–H5, C3–O4; formed O4–H5
barrier: 244 kJ/mol
reaction energy: +49 kJ/mol

reactant: CC(O)([NH:1]C)[C:2](=O)[O:3]CO
product: CC1(O)[N:1](C)[C:2]1=O.OC[OH:3]
bonds: broken N1–H4, C2–O3; formed N1–C2, O3–H4
barrier: 350 kJ/mol
reaction energy: +203 kJ/mol

reactant: CN[C:1](C)(O)[C:2](=O)[O:3][CH2:4][OH:5]
product: CN[CH:1](C)O.O=[C:2]=[O:3].[CH2:4]=[O:5]
bonds: broken C1–C2, O3–C4, O5–H6; formed C1–H6
barrier: 365 kJ/mol
reaction energy: +53 kJ/mol